Calculated start, saddle point and product (electronic energies, gas phase; from a machine-learned potential, ±2 kJ/mol)

CCC(Cl)S(C)(=O)=O → C/C=C/S(C)(=O)=O.Cl (loss of hydrogen chloride)

Start (Å)
C 1.1 2.4 0.2
C 1.1 0.9 0.2
C -0.2 0.2 -0.1
Cl -0.7 0.5 -1.7
S -0.1 -1.5 0.2
C -1.7 -2.2 -0.2
O 0.9 -2.1 -0.6
O 0.0 -1.7 1.7
H 2.1 2.8 0.4
H 0.4 2.8 0.9
H 0.8 2.7 -0.8
H 1.4 0.6 1.3
H 1.9 0.5 -0.4
H -1.0 0.6 0.6
H -1.8 -2.0 -1.3
H -1.6 -3.2 0.0
H -2.4 -1.6 0.3

Saddle point (Å), 262 kJ/mol above the start
C 1.3 2.3 0.5
C 1.1 0.9 0.2
C -0.2 0.3 0.2
Cl -0.5 0.3 -2.3
S -0.3 -1.5 0.5
C -1.6 -2.1 -0.5
O 0.9 -2.1 0.2
O -0.7 -1.4 1.9
H 2.2 2.7 0.0
H 1.4 2.5 1.6
H 0.4 2.9 0.2
H 1.9 0.2 0.4
H 0.8 0.7 -1.0
H -1.1 0.8 0.2
H -1.3 -2.1 -1.5
H -1.8 -3.1 -0.0
H -2.5 -1.5 -0.3

Product (Å), +58 kJ/mol from the start
C 1.2 2.3 0.3
C 1.0 0.8 0.5
C -0.2 0.3 0.7
Cl -0.1 0.6 -3.0
S -0.3 -1.5 1.0
C -1.3 -2.0 -0.4
O 1.0 -2.1 0.8
O -1.1 -1.7 2.2
H 1.7 2.5 -0.6
H 1.9 2.6 1.1
H 0.3 2.8 0.4
H 1.9 0.1 0.4
H 0.0 0.6 -1.7
H -1.1 0.8 0.8
H -0.8 -1.9 -1.3
H -1.5 -3.1 -0.2
H -2.3 -1.5 -0.4

Changing bonds at start, saddle and product (Å; atoms numbered as listed): C2–H13 1.09, 1.25, 2.42; C3–Cl4 1.78, 2.54, 3.71; Cl4–H13 2.89, 1.88, 1.28